Computed reactant, transition state and product (electronic energies, gas phase; ±2 kJ/mol)

COC1=C(O)OCCC1 → COC(=C=O)CCCO

Start (Å)
C -2.80 0.05 0.06
O -1.75 0.98 0.30
C -0.48 0.51 0.10
C -0.06 0.02 -1.08
O -0.83 -0.02 -2.19
O 1.18 -0.49 -1.32
C 1.92 -0.76 -0.13
C 1.89 0.43 0.80
C 0.45 0.68 1.25
H -3.70 0.49 0.46
H -2.91 -0.15 -1.01
H -2.59 -0.89 0.58
H -0.36 -0.56 -2.83
H 1.49 -1.65 0.35
H 2.93 -0.99 -0.47
H 2.28 1.30 0.27
H 2.54 0.24 1.66
H 0.17 0.01 2.07
H 0.35 1.70 1.63

Saddle point (Å), 202 kJ/mol above the start
C -2.84 0.08 0.17
O -1.82 1.01 0.52
C -0.56 0.65 0.10
C -0.31 0.16 -1.12
O -0.87 -0.27 -2.19
O 1.10 -0.24 -1.42
C 1.81 -0.80 -0.29
C 1.89 0.33 0.71
C 0.50 0.78 1.16
H -3.76 0.47 0.59
H -2.93 -0.03 -0.91
H -2.63 -0.90 0.62
H 0.47 -0.75 -2.22
H 1.25 -1.66 0.09
H 2.79 -1.11 -0.65
H 2.42 1.15 0.23
H 2.48 0.02 1.57
H 0.17 0.18 2.01
H 0.54 1.82 1.51

Product (Å), 88 kJ/mol from the start
C -2.89 0.02 0.67
O -2.08 1.17 0.47
C -0.83 0.85 -0.05
C -0.70 1.03 -1.36
O -0.65 1.23 -2.50
O 1.25 -0.94 -1.52
C 2.07 -0.83 -0.36
C 1.68 0.44 0.37
C 0.25 0.45 0.91
H -3.82 0.36 1.12
H -3.11 -0.47 -0.28
H -2.41 -0.70 1.33
H 1.49 -1.74 -1.99
H 1.92 -1.69 0.30
H 3.12 -0.79 -0.63
H 1.85 1.30 -0.28
H 2.36 0.55 1.22
H 0.02 -0.53 1.34
H 0.19 1.17 1.73

Bond lengths, start to saddle to product (Å; atoms in order): C4–O6 1.36, 1.50, 2.78; O5–H13 0.96, 1.42, 3.70; O6–H13 2.16, 1.14, 0.96


NC/[O+]=C/C=C\O → [NH2+]=COC/C=C\O ([1,3] hydrogen shift)

Start (Å)
C -1.93 -0.03 -0.27
C -2.13 -0.56 -1.52
O -1.19 -0.94 -2.34
C -0.66 0.17 0.27
O 0.40 -0.13 -0.36
H -2.79 0.25 0.32
H -3.12 -0.71 -1.92
H -0.32 -0.79 -1.94
H -0.55 0.59 1.27
C 1.88 0.15 0.40
N 1.75 0.67 1.63
H 2.24 -0.86 0.35
H 2.28 0.82 -0.35
H 1.78 0.07 2.44
H 1.81 1.65 1.78

Saddle point (Å), 209 kJ/mol above the start
C -1.58 -0.65 0.04
C -1.71 -0.86 -1.31
O -1.04 -0.31 -2.29
C -0.61 0.19 0.62
O 0.26 0.92 -0.20
H -2.26 -1.16 0.70
H -2.47 -1.55 -1.67
H -0.41 0.35 -1.95
H -0.78 0.65 1.59
C 1.33 0.22 0.35
N 2.25 0.98 0.97
H 0.53 -0.50 1.11
H 1.69 -0.61 -0.26
H 1.97 1.87 1.36
H 3.09 0.56 1.31

Product (Å), -12 kJ/mol from the start
C -1.10 -0.83 0.21
C -1.73 -0.67 -0.97
O -2.06 0.46 -1.59
C -0.71 0.28 1.10
O 0.76 0.69 0.97
H -0.95 -1.84 0.55
H -2.03 -1.53 -1.55
H -1.87 1.24 -1.05
H -1.22 1.22 0.92
C 1.51 0.11 0.13
N 2.76 0.45 0.03
H -0.77 0.03 2.15
H 1.12 -0.68 -0.51
H 3.15 1.18 0.62
H 3.36 -0.01 -0.63

Changing bonds at start, saddle and product (Å; atoms numbered as listed): C10–H12 1.08, 1.32, 3.05; C4–H12 3.09, 1.42, 1.08


C=N[C@H](N)[C@@](C)(N)O[SiH3] → C=NC(N)C(=C)N.O[SiH3]

Start (Å)
C -0.98 -1.99 -1.57
N 0.08 -1.52 -1.07
C 0.13 -1.25 0.37
N -1.03 -1.49 1.18
C 0.55 0.23 0.52
C 0.82 0.61 1.96
N 1.73 0.44 -0.25
O -0.60 0.99 0.09
Si -0.61 2.07 -1.13
H -1.01 -2.17 -2.64
H -1.88 -2.22 -1.00
H 0.96 -1.85 0.75
H -1.32 -2.46 1.15
H -1.80 -0.90 0.89
H 1.15 1.64 2.00
H -0.09 0.51 2.55
H 1.59 -0.03 2.38
H 2.09 1.38 -0.20
H 1.64 0.11 -1.20
H -0.27 1.47 -2.44
H 0.33 3.19 -0.89
H -1.99 2.59 -1.17

Saddle point (Å), 151 kJ/mol above the start
C -0.36 -1.70 -1.72
N 0.74 -1.40 -1.17
C 0.77 -1.34 0.31
N -0.37 -1.67 1.08
C 1.25 0.06 0.65
C 0.81 0.72 1.83
N 1.95 0.67 -0.27
O -1.48 0.76 0.48
Si -1.90 1.74 -0.71
H -0.40 -1.72 -2.81
H -1.27 -1.92 -1.16
H 1.60 -2.00 0.59
H -0.65 -2.63 0.97
H -1.13 -1.01 0.90
H 1.33 1.64 2.06
H -0.29 0.93 1.38
H 0.65 0.06 2.67
H 2.27 1.61 -0.13
H 2.02 0.22 -1.18
H -2.12 1.02 -2.00
H -0.83 2.76 -1.02
H -3.14 2.53 -0.47

Product (Å), 48 kJ/mol from the start
C -0.44 -1.70 -1.58
N 0.66 -1.29 -1.11
C 0.87 -1.31 0.36
N -0.21 -1.73 1.21
C 1.39 0.07 0.74
C 1.01 0.70 1.86
N 2.33 0.56 -0.15
O -1.72 0.89 0.41
Si -2.05 1.82 -0.90
H -0.58 -1.68 -2.66
H -1.26 -2.07 -0.97
H 1.70 -2.00 0.50
H -0.41 -2.71 1.10
H -1.05 -1.19 1.05
H 1.42 1.67 2.11
H -0.85 1.01 0.81
H 0.38 0.20 2.58
H 2.58 1.52 -0.03
H 2.19 0.27 -1.10
H -2.21 0.96 -2.10
H -0.97 2.79 -1.15
H -3.32 2.54 -0.68

Changing bonds at start, saddle and product (Å; atoms numbered as listed): C5–O8 1.45, 2.82, 3.23; C6–H16 1.08, 1.21, 2.16; O8–H16 2.56, 1.51, 0.97